Calculated relative energies of isomers, kcal/mol (gas phase, electronic energies; best shapes found)

BrC1=NCCC1 < BrC1CCC=N1 < C=C/N=C(/C)Br < C=C(Br)/N=C/C < C=CNC(=C)Br < Br[C@]12CC[C@H]1N2
0.0, 0.5 ± 0.4, 10.8 ± 0.4, 15.0 ± 0.4, 21.9 ± 0.4, 38.2 ± 0.4

N=C(O)/C(CF)=C(/Cl)N=O < OC1=C(CF)C(Cl)=NON1 < OC1=NONC(Cl)=C1CF
0.0, 12.3 ± 0.7, 12.6 ± 0.7

C=NC(N)=C=C=S < NC#CC1=NCS1 < NC1=C2[C-]3SC[N+]123
0.0, 13.4 ± 0.5, 107.1 ± 0.5

S=C1CCC=C1C#CCl < S=C1C(Cl)=CC1=C1CC1 < C=CCC(Cl)=C=C=C=S < S=C=C(C#CCl)C1CC1 < S=CC1=C=C(Cl)[C@H]2C[C@@H]12
0.0, 25.5 ± 0.6, 25.7 ± 0.6, 35.4 ± 0.6, 51.8 ± 2.1

CC(O)O/C(N)=N/C(N)=O < CC(O)N(C(=N)O)C(N)=O < CC(O)O/C(N)=N/C(=N)O ≈ CC(O)OC(=N)/N=C(\N)O
0.0, 10.5 ± 0.7, 18.2 ± 0.7, 18.2 ± 0.7

CS(=O)(=O)/C(O)=C/C=O < CS(=O)(=O)C(=O)CC=O < CS(=O)(=O)C(=O)/C=C/O < COC1(CC=O)OS1=O < C=S1(=O)OC(O)CC1=O < C=S(=O)(O)C(=O)CC=O < C=S1(=O)OC1(O)CC=O
0.0, 2.1 ± 0.6, 2.3 ± 0.6, 23.7 ± 0.6, 43.2 ± 0.6, 45.4 ± 0.6, 63.5 ± 0.6